Easiest reactions found, calculated (gas phase, no zero-point energy; products apart; ±0.6 kcal/mol)

reaction, barrier, reaction energy (kcal/mol)
CCC/C(=N\N)OCO>>C=O.CCCC(=O)NN  18.3  4.8
CCC/C(=N\N)OCO>>CCC/C=N\N.O=CO  90.6  1.3